[1,5] hydrogen shift, calculated barrier and reaction energy (gas phase, no zero-point energy; closed-shell steps only; machine-learned potential)

barrier, reaction energy in kJ/mol
C=C/C=C(/[SiH3])C=O → C/C=C\C([SiH3])=C=O: 131 ± 2, -19 ± 2
C=C/C=C(/F)C=O → C/C=C\C(F)=C=O: 161 ± 2, +59 ± 2
C=C/C=C(\C=C)C(=O)[SiH3] → C=C=C/C(=C\C)C(=O)[SiH3]: 172 ± 3, +44 ± 3
C=C/C=C(\C=O)CCl → C=C=C/C(=C\O)CCl: 176 ± 2, +78 ± 2
C=C/C=C\C(=O)CC → C=C=C/C=C(\O)CC: 179 ± 1, +84 ± 1
COC1=NN=C(C)C1F → COC1N=NC(C)=C1F: 179 ± 3, +64 ± 3
C=C/C=C(\C(=O)F)P(C)C → C=C=C/C(=C(\O)F)P(C)C: 217 ± 3, +144 ± 3
C=C/C=C\C(=O)F → C=C=C/C=C(\O)F: 218 ± 2, +140 ± 2
C=C(C(=N)CC)C(C)(O)SC → C=[S+]C(C)(O)/C(C)=C(\[NH-])CC: 276 ± 9, +245 ± 9